Isomers by computed energy, kcal/mol (gas phase, no zero-point energy; best shapes found; ±0.6 kcal/mol)

CS[C@H]1C(=O)NC(=O)[C@@H]1C(F)F < CS[C@H]1C(O)=NC(=O)[C@@H]1C(F)F < CSC(CC(F)F)C(=O)N=C=O
0, 16, 18

COC1CN=C(CCl)N1 < COC1CN(Cl)C(C)=N1 < C=C1NC(OC)CN1Cl < C=C(/N=C/OC)N(C)Cl < CO/C=C/N(Cl)C(C)=N < C=C(N)N(Cl)/C=C/OC < C=C=NC(CNCl)OC
0, 25, 36, 43, 46, 55, 58